Substitution at carbon, calculated barrier (electronic energies, gas phase; relative to the pair in contact; closed-shell steps only; ±4 kJ/mol)

barrier in kJ/mol
N#CCCN=C=S.[OH-]>>N#CCCO.N#C[S-]  64
S=C=NCc1ccc(Cl)cc1.[F-]>>FCc1ccc(Cl)cc1.N#C[S-]  80
O=[N+]([O-])c1ccc(CN=C=S)cc1.[Br-]>>O=N[O-].S=C=NCc1ccc(Br)cc1  209
C=C/C=C/C=O.C=[N+]([O-])[O-]>>C=CO[N+](=C)[O-].[CH-]=CC=O  324
COc1ccc(CN=C=S)cc1.[Br-]>>C=N[C-]=S.COc1ccc(Br)cc1  331
COc1ccc(CN=C=S)cc1.[F-]>>COc1cc[c-]cc1.FCN=C=S  400